Computed reactions, easiest found (electronic energies, gas phase; products apart; machine-learned potential, ±0.03 eV)

Reactant: CN1CC(=O)C(=O)O1
Product: C=NC.O=C=O.[C-]#[O+]
Reaction energy: -1.67 eV
Barrier: 1.11 eV

Reactant: CN1CC(=O)C(=O)O1
Product: Cn1cc(O)c(=O)o1
Reaction energy: -0.32 eV
Barrier: 3.30 eV